Computed reactions and barriers (electronic energies, gas phase; products apart; ±0.8 kcal/mol)

C[C@]1(F)C(=[S:1])[C@H:2]([SiH3])[C@:3]1(ON)[NH2:4]>>CC(F)(/C([SH:1])=[CH:2]/[SiH3])[C:3](ON)=[NH:4]
broken C2-C3, N4-H5; formed S1-H5
reaction energy -7.0 kcal/mol; activation energy 24.7 kcal/mol

C[C@]1(F)C(=S)[C@H]([SiH3])[C@@:1]1([NH2:2])[O:3]N>>C[C@]1(F)C(=S)[C@H]([SiH3])[C:1]1=[NH:2].N[OH:3]
broken C1-O3, N2-H4; formed O3-H4
reaction energy 21.9 kcal/mol; activation energy 63.9 kcal/mol